Calculated reaction energies (gas phase, electronic energies; products apart, ions in contact; closed-shell steps only)

product, reaction energy (kJ/mol)

**C=C(C=S)P/C=C/C**
C=C=CSC(C)C=P	+80 ± 2
C=C1CSC(C)C=P1	-73 ± 2
C[C@H]1SC=C2C[C@@H]1P2	+73 ± 2
C=C[C@H]1P[C@]1(C)C=S	-9 ± 2
C[C@H]1C[C@@]2(C=S)P[C@@H]12	+8 ± 2


**C=C1OCC=CS1**
C=C=O.C=CC=S	+82 ± 2
C1=CC2(CS2)OC1	-9 ± 2
C=CO/C=C\C=S	+51 ± 2
C[C@]12OC=C[C@H]1S2	-37 ± 2
C#CS/C=C\CO	+126 ± 2


**CNC1=COC1C**
C/C=C(/C=O)NC	-127 ± 2
C/C=C(\C=O)NC	-123 ± 2
C/N=C1/COC1C	-38 ± 2
CCOC=C=NC	+14 ± 2


**CC/C=C/C([O-])(O)OC**
CC/C=C/C(=O)[O-].CO	-119 ± 2
CC[CH-]C(O)C(=O)OC	+95 ± 2


**CC(C)[C@H]1C(=O)N[C@@H]1CN**
CC(C)/C=C/CN.N=C=O	+55 ± 3
CC(C)/C=C([O-])/[NH+]=C/CN	+173 ± 3
CC(C)C=C=O.N=CCN	+157 ± 3
CC(C)C1=C(O)NC1CN	+131 ± 3
CC(C)C(C=O)C(=N)CN	+52 ± 3


**CC1=C(C)C(C)(Cl)N(C)CO1**
CC1=C(C)N(C)[C@H](Cl)O[C@@H]1C	+13 ± 3
C=NCOC(C)/C(C)=C(\C)Cl	+96 ± 3
C[C@H]1OCN(C)[C@]2(Cl)C[C@]12C	+83 ± 3


**C=C(C)[C@H]1C(=O)N[C@H]1C(=C)C**
C/C1=C/NC(=O)/C=C(/C)CC1	-77 ± 3
C=C1CC(C)(C)[C@H]2C(=O)N[C@@H]12	-76 ± 3
C=C(C)/C=[NH+]/C([O-])=C\C(=C)C	+150 ± 3
C=C(C)/C=C\C(=C)C.N=C=O	+58 ± 3
C=C1CC(C)(C)[C@@H]2NC(=O)[C@H]12	-77 ± 3
C=C(C)[C@H]1C(O)=N[C@H]1C(=C)C	+67 ± 3
C=C(C)C(=C=O)C(N)C(=C)C	+55 ± 3
C=C(C)CC(N=C=O)C(=C)C	-29 ± 3


**C=C(Cl)C(Cl)(C=O)C(N)=O**
C=C(Cl)/C(Cl)=C\O.N=C=O	+69 ± 3
C=C(Cl)C(Cl)(C=O)C(=N)O	+59 ± 3
C/C(Cl)=C(\Cl)C=O.N=C=O	+33 ± 3
C=C(Cl)[C@]1(Cl)C(=N)O[C@@H]1O	+86 ± 3
C=C(Cl)C(Cl)C=O.N=C=O	+56 ± 3
C#CCl.N/C(O)=C(/Cl)C=O	+199 ± 3
O=C[C@]1(Cl)C(=O)NC[C@@H]1Cl	-56 ± 3
N=C1OC[C@H](Cl)[C@]1(Cl)C=O	+19 ± 3